Calculated relative energies of isomers, kcal/mol (electronic energies, gas phase; best shapes found; ±0.6 kcal/mol)

isomer,energy
CC(=O)[C@](C)(O)[C@@H](C)O,0.0
CC(=O)[C@@H](C)O[C@@H](C)O,6.9
C[C@H]1O[C@@](C)(O)[C@]1(C)O,13.8

---

isomer,energy
CO/C=C(\F)C(C)=O,0.0
C/C(O)=C(\F)C1CO1,13.2
COC1OC(C)=C1F,26.2

---

isomer,energy
C/N=C(NC)/C(=C\N)NP,0.0
CNC(NC)=C(C=N)NP,0.5
C/N=C(\NC)[C-](CN)[NH+]=P,13.6

---

isomer,energy
CC(=S)C1=NCCN1,0.0
C=C(S)C1=NCCN1,4.2
C=C(S)C(=N)/N=C\C,18.3
C=N/C(=N\C)C(=C)S,27.0